Computed reactions, easiest found (gas phase, electronic energies; products apart)

**C=C1C(=C)N(C)C1OC**
  C=C1C(C)=CN1C.C=O   ΔE = 18.6 ± 0.6 kcal/mol, Ea = 53.9 ± 0.6 kcal/mol  (loss of formaldehyde)
  COC1C2=C(CC2)N1C   ΔE = 47.4 ± 0.6 kcal/mol, Ea = 77.6 ± 0.6 kcal/mol  (ring closure (ring of 4))
**C[C@@]1([SiH3])C[C@H]1N**
  C/C(=C/N)C[SiH3]   ΔE = -12.3 ± 0.4 kcal/mol, Ea = 54.7 ± 2.0 kcal/mol
  CC(=[SiH2])CCN   ΔE = 14.9 ± 0.4 kcal/mol, Ea = 65.1 ± 2.0 kcal/mol
  C[C@@]1([SiH3])[CH-][C@H]1[NH3+]   ΔE = 69.5 ± 0.4 kcal/mol, Ea = 72.1 ± 0.4 kcal/mol  ([1,3] hydrogen shift)
  C=C([SiH3])C(C)N   ΔE = -7.4 ± 0.4 kcal/mol, Ea = 72.8 ± 0.5 kcal/mol